Loss of formaldehyde, calculated reaction energy and barrier (electronic energies, gas phase; reactants and products apart; closed-shell steps only; machine-learned potential)

(reaction energy, barrier; eV)
CN.COOCS(C)(=O)=O | C=O.CNOC.CS(=O)O | -0.11 ± 0.03 | 1.14 ± 0.03
COOCCO | C=O.OCCO | -1.93 ± 0.01 | 1.81 ± 0.09
COC12CCSCC1=N2 | C1CC2=NC2CS1.C=O | 0.65 ± 0.03 | 2.03 ± 0.03
CC1(P)CNOCP1Cl | C=O.CC1(P)CNP1Cl | -0.71 ± 0.03 | 2.24 ± 0.09
COC(=C=C(C)CCBr)C=O | C=O.CC(C#CC=O)CCBr | 0.71 ± 0.03 | 2.48 ± 0.03
COC(=C=C(C)CCBr)C=O | C=O.CC(=C=C=CO)CCBr | 1.26 ± 0.03 | 3.25 ± 0.03